Easiest reactions found, calculated (gas phase, no zero-point energy; reactants and products apart; closed-shell steps only; from a machine-learned potential)

reaction, barrier, reaction energy (kJ/mol)
C/C(CO)=C(\Br)C(O)OC=O>>C/C(CO)=C(\Br)C=O.O=CO  84 ± 3  +25 ± 3
C/C(CO)=C(\Br)C(O)OC=O>>CC(CO)(OC=O)/C(Br)=C/O  152 ± 3  -6 ± 3
C/C(CO)=C(\Br)C(O)OC=O>>CC(CO)/C(Br)=C/O.O=C=O  174 ± 3  -83 ± 3
C/C(CO)=C(\Br)C(O)OC=O>>CC(O)(CO)/C(Br)=C/OC=O  271 ± 3  +9 ± 3
C/C(CO)=C(\Br)C(O)OC=O>>C/C(CO)=C(\Br)C(O)O.[C-]#[O+]  289 ± 3  +38 ± 3
C=C=C(C)SC1=CC(N)CB1>>C=C=C(C)SC1=CC2C[BH-]1[NH2+]2  45 ± 3  +29 ± 3
C=C=C(C)SC1=CC(N)CB1>>CC#CC[C@@H]1C(=S)BC[C@@H]1N  98 ± 3  +18 ± 3
C=C1C/C1=N/O.CC1=NOC1=O>>CC1=NOC1(O)CC1=CC/1=N/O  171 ± 4  -31 ± 4
C=C1C/C1=N/O.CC1=NOC1=O>>CC1=NOC12OCC1=C(C1)N2O  181 ± 4  +65 ± 4
C[C@@H](N)[C@]1(C)C=CNCC1>>C[C@@H](N)[C@]1(C)C[C]NCC1  266 ± 3  +145 ± 3
C[C@@H](N)[C@]1(C)C=CNCC1>>C.CC(N)C1=CC=NCC1  351 ± 3  +59 ± 3
C[C@@H](N)[C@]1(C)C=CNCC1>>C.CC1(C=N)C=CNCC1  358 ± 9  +57 ± 3
C[C@@H](N)[C@]1(C)C=CNCC1>>C=C[C@@](C)(CC=N)[C@@H](C)N  371 ± 3  +68 ± 3
C[C@@H](N)[C@]1(C)C=CNCC1>>C[C@@]12CCN[C@@H](C[C@H]1N)C2  382 ± 9  -38 ± 3
C[C@@H](N)[C@]1(C)C=CNCC1>>C[C@@H](N)[C@@]1(C)C[C@H]2NC[C@H]21  391 ± 9  +139 ± 3
C[C@@H](N)[C@]1(C)C=CNCC1>>CC1C=CNCC1.CC=N  409 ± 3  +76 ± 3
C[C@@H](N)[C@]1(C)C=CNCC1>>CC1=CCNC=C1.CCN  455 ± 3  +87 ± 3
CCC(=O)C#N.C[C@@]1(N)N[C@@H]1F>>CC[C@@](O)(C#N)N1[C@H](F)[C@]1(C)N  132 ± 4  -52 ± 4
CCC(=O)C#N.C[C@@]1(N)N[C@@H]1F>>CC[C@](O)(C#N)N[C@]1(C)N[C@@H]1F  148 ± 4  -41 ± 4
C=C1C(=N)CN[Si]12CO2>>C=C1C(=N)CN=[Si]1OC  292 ± 3  +62 ± 3
C=C1C(=N)CN[Si]12CO2>>C=C1C(=N)CN[SiH]1C=O  304 ± 3  +61 ± 3
C=C1C(=N)CN[Si]12CO2>>C=C[Si]1(NCC#N)CO1  404 ± 3  +11 ± 3